Computed barriers for different R in [R]CC#N with dimethylborane (addition) (gas phase, electronic energies; relative to separate molecules; lowest routes found; ±3 kJ/mol)

R = isopropyl: CBC.CC(C)CC#N → CB(C)C(=N)CC(C)C

| R | barrier (kJ/mol) | reaction energy (kJ/mol) |
|---|---|---|
| hydroxy | 116 | -82 |
| difluoromethyl | 122 | -67 |
| methylsulfinyl | 125 | -68 |
| trifluoromethoxy | 128 | -85 |
| isopropyl | 130 | -45 |